[4+2] cycloaddition, calculated (electronic energies, gas phase; relative to separate molecules)

(barrier, reaction energy; kJ/mol)
- C1=CCC=C1.CC=N → C[C@H]1N[C@H]2C=C[C@@H]1C2: 84 ± 2, -66 ± 2
- C=CC(=C)C.N=CCBr → CC1=CCC(CBr)NC1: 103 ± 3, -146 ± 3
- C1=CCC=C1.CC(=N)c1ccco1 → CC(=N)C1=C[C@H]2[C@@H](O1)[C@@H]1C=C[C@H]2C1: 104 ± 4, -62 ± 4
- C=CC=C.CC(=N)B(O)O → CC1(B(O)O)CC=CCN1: 106 ± 3, -117 ± 3
- CC=N.c1ccoc1 → C[C@H]1N[C@H]2C=C[C@@H]1O2: 109 ± 2, -8 ± 2
- N=CCC=O.c1ccoc1 → O=CC[C@H]1N[C@H]2C=C[C@@H]1O2: 112 ± 3, -17 ± 3
- C=CC(=C)OC.CC(=N)[SiH3] → COC1=CCNC(C)([SiH3])C1: 112 ± 3, -127 ± 3
- CC=N.c1ccoc1 → C[C@H]1N[C@@H]2C=C[C@H]1O2: 122 ± 2, -10 ± 2
- C=C/C=C/OC.N=CCCC(=O)O → CO[C@H]1C=CCN[C@H]1CCC(=O)O: 123 ± 4, -106 ± 4
- COCC=N.c1ccncc1 → COC[C@H]1N[C@H]2C=C[C@@H]1C=N2: 126 ± 3, +17 ± 3
- C=CC(=C)C.N=CCc1ccco1 → CC1=CCC(Cc2ccco2)NC1: 127 ± 4, -140 ± 4
- CC(=N)c1ccco1.c1ccoc1 → CC(=N)C1=C[C@H]2[C@@H](O1)[C@H]1C=C[C@@H]2O1: 131 ± 4, +22 ± 4
- C=CC=C.N=CCc1ccc(C(F)(F)F)cc1 → C=C[C@H]1C[C@H]2C=C(CC=N)[C@@H]1C=C2C(F)(F)F: 148 ± 5, +5 ± 5
- CC(=N)Br.Nc1ccccc1 → C[C@]1(Br)N[C@@H]2C=C[C@@]1(N)C=C2: 189 ± 3, +89 ± 3
- COCC=N.c1ccncc1 → COCC1NC2C=CN1C=C2: 191 ± 3, +110 ± 3